Computed reactions, easiest found (gas phase, electronic energies; ±0.03 eV)

Start: CC/C=C\NSC(C)=C=O
* CCC(C=N)C(=O)C(C)=S, barrier 1.07 eV, ΔE = -0.65 eV  ([3,3] sigmatropic shift)
* CC[C@@H](C=N)[C@@]1(C)SC1=O, barrier 1.42 eV, ΔE = -0.64 eV